Calculated reactions (gas phase, no zero-point energy)

From C=C(OC)C1(C(=S)SC)CC1

| product | barrier (kcal/mol) | kind |
|---|---|---|
| COC1=C(C(=S)SC)CCC1 | 54.6 ± 2.2 | [1,3] shift of a group |
| C=C(OC)C1=C([S-])[S+](C)CC1 | 55.4 ± 2.1 | [1,3] shift of a group |
| C=C/C(C(=C)OC)=C(\S)SC | 56.0 ± 2.2 |  |
| C#CC1(C(=S)SC)CC1.CO | 80.5 ± 0.8 | loss of methanol |
| C#COC.CSC(S)=C1CC1 | 92.9 ± 0.8 |  |
| C=C(OC)C1(C=S)CC1.C=S | 106.2 ± 0.9 |  |